Calculated reaction path (electronic energies, gas phase; from a machine-learned potential, ±0.6 kcal/mol)

CN1[C@@H](Br)C[C@@]1(C)N → C/N=C/CC(C)=[NH2+].[Br-] (loss of bromide)

Reactant (Å):
C -0.191 1.314 -1.502
N -0.370 0.780 -0.178
C -1.587 0.315 0.337
Br -2.730 -0.782 -0.984
C -0.837 -0.628 1.278
C 0.404 -0.368 0.385
C 1.677 0.072 1.066
N 0.682 -1.477 -0.491
H -0.883 2.139 -1.655
H 0.825 1.691 -1.604
H -0.381 0.561 -2.274
H -2.321 1.039 0.670
H -1.187 -1.654 1.310
H -0.731 -0.222 2.281
H 2.415 0.388 0.326
H 1.481 0.907 1.734
H 2.099 -0.758 1.630
H -0.143 -1.757 -1.008
H 1.414 -1.248 -1.150

Transition state (Å), 11.6 kcal/mol above it:
C -0.414 1.738 -1.426
N -0.331 0.892 -0.260
C -1.324 0.543 0.464
Br -2.414 -1.442 -1.485
C -0.763 -0.562 1.291
C 0.526 -0.611 0.454
C 1.805 -0.103 1.036
N 0.608 -1.618 -0.418
H -1.275 2.403 -1.352
H 0.498 2.320 -1.533
H -0.553 1.088 -2.291
H -2.319 0.966 0.441
H -1.345 -1.475 1.211
H -0.585 -0.302 2.334
H 2.551 0.050 0.258
H 1.643 0.833 1.563
H 2.185 -0.844 1.741
H -0.285 -1.902 -0.854
H 1.426 -1.661 -1.002

Product (Å), at -2.6 kcal/mol:
C -0.726 2.514 -1.179
N -0.238 1.333 -0.492
C -1.044 0.738 0.281
Br -2.196 -2.672 -1.283
C -0.647 -0.525 0.997
C 0.651 -1.031 0.452
C 1.931 -0.509 0.989
N 0.613 -1.898 -0.486
H -1.750 2.776 -0.897
H -0.064 3.351 -0.962
H -0.687 2.332 -2.251
H -2.066 1.084 0.453
H -1.429 -1.270 0.831
H -0.550 -0.328 2.066
H 2.792 -0.917 0.464
H 1.921 0.575 0.892
H 2.003 -0.754 2.049
H -0.353 -2.254 -0.864
H 1.476 -2.232 -0.890

Changing bonds at start, saddle and product (Å; atoms numbered as listed): N2-C6 1.49, 1.87, 2.70; C3-Br4 2.06, 2.99, 3.92